Easiest reactions found, calculated (electronic energies, gas phase; products apart; ±0.03 eV)

C[C@H](S)C1=CC[C@]1(C)Cl
* C=C/C(=C(\C)Cl)C(C)S, Ea = 1.59 eV   ΔE = -0.15 eV
* C=C1CC=C1C(C)S.Cl, Ea = 2.31 eV   ΔE = +0.95 eV
* C/C(S)=C/[C@@H]1C[C@]1(C)Cl, Ea = 4.36 eV   ΔE = +0.06 eV